Lowest calculated barriers found (gas phase, no zero-point energy; products apart; closed-shell steps only; machine-learned potential)

**CN(N)CCCO**

| product | barrier (kJ/mol) | reaction energy (kJ/mol) | kind |
|---|---|---|---|
| C=C.C=O.CNN | 290 ± 2 | 184 ± 2 |  |
| C=CCN(C)N.O | 308 ± 2 | 59 ± 2 | loss of water |
| C=NCCCO.N | 312 ± 2 | -40 ± 2 | loss of ammonia |
| C/N=C\CCO.N | 342 ± 2 | -30 ± 2 | loss of ammonia |
| C=O.CCN(C)N | 394 ± 9 | 85 ± 2 | loss of formaldehyde |

---

**O/N=C1\OCNCS1**

| product | barrier (kJ/mol) | reaction energy (kJ/mol) | kind |
|---|---|---|---|
| O=C1SCNCN1O | 133 ± 2 | -69 ± 2 | [1,3] shift of a group |
| C=NCSC(=O)NO | 144 ± 3 | -10 ± 2 |  |
| C=NCS/C(O)=N/O | 162 ± 2 | 23 ± 2 |  |
| OC1=NSCNCO1 | 283 ± 9 | -134 ± 2 |  |

---

**C#CC/C=C(\F)NOC**

| product | barrier (kJ/mol) | reaction energy (kJ/mol) | kind |
|---|---|---|---|
| C#CCCC(=N)F.C=O | 119 ± 3 | -151 ± 3 | loss of formaldehyde |

---

**CNC(N)(O)CO**

| product | barrier (kJ/mol) | reaction energy (kJ/mol) | kind |
|---|---|---|---|
| CNC(=O)CO.N | 159 ± 2 | -20 ± 2 | loss of ammonia |
| CNC(=N)CO.O | 193 ± 2 | 33 ± 2 | loss of water |
| CN.N=C(O)CO | 229 ± 2 | 55 ± 2 | loss of methylamine |

---

**C#CC(C)C(C)=C(C)C**

| product | barrier (kJ/mol) | reaction energy (kJ/mol) | kind |
|---|---|---|---|
| C=C1CC(C)=C(C)C1C | 317 ± 2 | -146 ± 2 |  |

---

**O=C(F)C1(Cl)CNC1**

| product | barrier (kJ/mol) | reaction energy (kJ/mol) | kind |
|---|---|---|---|
| C=NC/C(Cl)=C(\O)F | 160 ± 2 | 44 ± 2 |  |
| C=[NH+]C/C(Cl)=C(/[O-])F | 179 ± 3 | 109 ± 2 | ring opening |
| Cl.O=C(F)C1=CNC1 | 266 ± 2 | 51 ± 2 | loss of hydrogen chloride |
| O=C(F)C1(CCl)CN1 | 276 ± 2 | -18 ± 2 |  |
| CC(Cl)(C=N)C(=O)F | 297 ± 9 | -66 ± 2 |  |
| FC1(Cl)CNC1.[C-]#[O+] | 390 ± 3 | 58 ± 2 | loss of carbon monoxide |

---

**CN1C[C@]1([BH2-][C@@H]1C2=C[C@]21Cl)C#[S+]**

| product | barrier (kJ/mol) | reaction energy (kJ/mol) | kind |
|---|---|---|---|
| C[N+]1([BH2-]C2C3=CC32Cl)CC1=C=S | 52 ± 4 | -74 ± 4 | [1,2] shift of a group |

---

**C#CC(O)(C(=C)C)C(=O)Cl**

| product | barrier (kJ/mol) | reaction energy (kJ/mol) | kind |
|---|---|---|---|
| C#CC(=O)C(=C)C.Cl.[C-]#[O+] | 156 ± 3 | 35 ± 3 |  |
| C=C(C)C(=O)C(=C)C(=O)Cl | 231 ± 3 | -136 ± 3 |  |
| C#C[C@]1(C(=C)C)O[C@]1(O)Cl | 238 ± 3 | 84 ± 3 |  |
| C=C=C.C=C=C(O)C(=O)Cl | 276 ± 3 | 136 ± 3 |  |
| C#CC.C=C=C(O)C(=O)Cl | 280 ± 3 | 131 ± 3 |  |
| C#C/C(O)=C(/O)Cl.C=C=C | 290 ± 3 | 204 ± 3 |  |
| C=C(C)C1(C(=O)Cl)OC1=C | 314 ± 3 | 4 ± 3 |  |
| C#C[C@]1(O)C(=C)CO[C@H]1Cl | 353 ± 9 | 38 ± 3 |  |

---

**CCC(CC)C(Cl)CS**

| product | barrier (kJ/mol) | reaction energy (kJ/mol) | kind |
|---|---|---|---|
| CCC(CC)C(S)CCl | 201 ± 3 | 14 ± 3 |  |
| CCC(=CCS)CC.Cl | 222 ± 3 | 73 ± 3 | loss of hydrogen chloride |
| CCC(/C=C\S)CC.Cl | 230 ± 3 | 75 ± 3 | loss of hydrogen chloride |
| CCC(/C=C/S)CC.Cl | 234 ± 3 | 75 ± 3 | loss of hydrogen chloride |
| CC[C@H]1[C@H](C)[C@H]1CS.Cl | 256 ± 3 | 101 ± 3 | loss of hydrogen chloride |
| C=C(Cl)C(CC)CC.S | 323 ± 3 | 81 ± 3 | loss of hydrogen sulfide |
| C/C=C/C(Cl)CS.CC | 388 ± 9 | 86 ± 3 | loss of ethane |
| CCC(CC)CC(S)Cl | 406 ± 3 | 16 ± 3 |  |

---

**C=CCCC(Cl)OCC**

| product | barrier (kJ/mol) | reaction energy (kJ/mol) | kind |
|---|---|---|---|
| C=CC/C=C/OCC.Cl | 172 ± 3 | 85 ± 3 | loss of hydrogen chloride |
| C=C(Cl)OCC.C=CC | 267 ± 3 | 106 ± 3 | loss of propene |
| C=C.C=CCCC(O)Cl | 289 ± 3 | 78 ± 3 | loss of ethylene |
| C=CCCC=O.CCCl | 297 ± 3 | 40 ± 3 |  |

---

**CCON(C)C(=S)CC**

| product | barrier (kJ/mol) | reaction energy (kJ/mol) | kind |
|---|---|---|---|
| CC/C(S)=N/C.CC=O | 177 ± 3 | -81 ± 3 | loss of acetaldehyde |
| C=C.CCC(=S)N(C)O | 260 ± 3 | 67 ± 3 | loss of ethylene |
| C/C=C(\S)N(C)OCC | 262 ± 3 | 62 ± 3 | [1,3] hydrogen shift |

---

**CC(=C=CS)OC(C)C**

| product | barrier (kJ/mol) | reaction energy (kJ/mol) | kind |
|---|---|---|---|
| C/C(=C\C=S)OC(C)C | 170 ± 3 | -88 ± 3 | [1,3] hydrogen shift |
| C/C(=C/C=S)OC(C)C | 174 ± 3 | -78 ± 3 | [1,3] hydrogen shift |
| CC#CC=S.CC(C)O | 182 ± 3 | 73 ± 3 |  |
| C=CC.CC(=O)/C=C/S | 193 ± 3 | -27 ± 3 | loss of propene |
| CC#CCS.CC(C)=O | 209 ± 3 | 23 ± 3 | loss of acetone |